Computed barriers and reaction energies (gas phase, electronic energies; relative to separate molecules; products apart, ions in contact)

reactant: C[C@H:1]1OCC(=[NH:2])[C@H:3](C)[S:4]1
product: C[C:1](OC/C([NH2:2])=[CH:3]/C)=[S:4]
bonds: broken C1-H5, C3-S4; formed N2-H5
reaction energy: 2.8 ± 0.6 kcal/mol
barrier: 52.4 ± 0.6 kcal/mol

reactant: C[C@@H]1S[C@@H](C)O[CH2:1][C:2]1=[NH:3]
product: C[C@H](S[C@@H](C)O[CH3:1])[C:2]#[N:3]
bonds: broken C1-C2, N3-H4; formed C1-H4
reaction energy: 3.6 ± 0.6 kcal/mol
barrier: 100.9 ± 0.7 kcal/mol

reactant: C[C@H]1OC[C:1](=[NH:2])[C@H:3](C)S1
product: CC(OC[C:1]#[N:2])S[CH2:3]C
bonds: broken C1-C3, N2-H4; formed C3-H4
reaction energy: 5.5 ± 0.6 kcal/mol
barrier: 102.9 ± 0.7 kcal/mol

* * *

reactant: [N-]=[N+:3]=[N:2][CH2:1]CBr
product: BrC[CH:1]=[NH:2].N#[N:3]
bonds: broken C1-H4, N2-N3; formed N2-H4
reaction energy: -51.2 ± 0.4 kcal/mol
barrier: 40.5 ± 2.0 kcal/mol

reactant: Br[CH2:1][CH2:2][N:3]=[N+]=[N-:4]
product: Br[CH:1]=[CH2:2].[N+](=[N-:3])=[NH:4]
bonds: broken C1-H5, C2-N3; formed N4-H5
reaction energy: 20.2 ± 0.4 kcal/mol
barrier: 49.0 ± 0.4 kcal/mol

reactant: BrC[CH2:1]N=[N+]=[N-:2]
product: BrC/[CH:1]=N/N=[NH:2]
bonds: broken C1-H3; formed N2-H3
reaction energy: 11.8 ± 0.4 kcal/mol
barrier: 60.8 ± 0.4 kcal/mol

reactant: [N-]=[N+]=N[CH2:2][CH2:1][Br:3]
product: [BrH:3].[N-]=[N+]=N[CH:2]=[CH2:1]
bonds: broken C1-Br3, C2-H4; formed Br3-H4
reaction energy: 17.2 ± 0.4 kcal/mol
barrier: 62.0 ± 0.4 kcal/mol

reactant: C(N=[N+]=[N-:2])[CH2:1][Br:3]
product: C1N=[N+]=[N:2][CH2:1]1.[Br-:3]
bonds: broken C1-Br3; formed C1-N2
reaction energy: 58.5 ± 2.1 kcal/mol
barrier: 75.7 ± 2.0 kcal/mol

* * *

reactant: Cl[C:3](Cl)=C1[CH2:4][S:5]1.N/[CH:1]=[C:2](\F)CO
product: N[C@H:1]1[C@:2](F)(CO)[S:5]C(=[CH2:4])[C:3]1(Cl)Cl
bonds: broken C4-S5; formed C1-C3, C2-S5
reaction energy: -52.8 ± 0.8 kcal/mol
barrier: 26.7 ± 2.2 kcal/mol

reactant: Cl[C:3](Cl)=[C:4]1CS1.OC/[C:2](F)=C/[NH2:1]
product: OC[C@:2](F)(C=[NH:1])[C@:4]1([CH:3](Cl)Cl)CS1
bonds: broken N1-H5; formed C2-C4, H5-C3
reaction energy: -31.6 ± 0.8 kcal/mol
barrier: 38.7 ± 0.9 kcal/mol

reactant: Cl[C:3](Cl)=[C:4]1CS1.N/[CH:1]=C(\F)[CH2:2]O
product: N[C@@H:1](/C(F)=[CH:2]\O)[C@:4]1([CH:3](Cl)Cl)CS1
bonds: broken C2-H5; formed C1-C4, H5-C3
reaction energy: -30.0 ± 0.8 kcal/mol
barrier: 38.9 ± 0.8 kcal/mol